Easiest reactions found, calculated (gas phase, electronic energies; reactants and products apart; closed-shell steps only)

C=NC(=O)C=N.N=C=C1NO1
* C=N[C@](O)(C=N)[C@]1(C#N)NO1, barrier 0.18 ± 0.03 eV, ΔE -2.25 ± 0.03 eV  (addition)


CC12CCN(CC1)S2
* CC1(S)CC=NCC1, barrier 2.58 ± 0.09 eV, ΔE -0.23 ± 0.02 eV
* CC1=CCN(S)CC1, barrier 3.02 ± 0.09 eV, ΔE 0.39 ± 0.02 eV
* C1CN2CCC1CS2, barrier 4.18 ± 0.09 eV, ΔE -0.04 ± 0.02 eV


CC[SiH2]CN.O=C(F)CSS
* CC[SiH2]CNC(=O)CSS.F, barrier 0.61 ± 0.03 eV, ΔE -0.64 ± 0.03 eV
* CC[Si@H](CN)O[C@@H](F)CSS, barrier 1.68 ± 0.03 eV, ΔE -1.67 ± 0.03 eV  (addition)
* CC[SiH](F)CN.O=CCSS, barrier 1.75 ± 0.03 eV, ΔE -1.55 ± 0.03 eV
* CC[SiH2]CNC(=O)F.CSS, barrier 2.87 ± 0.03 eV, ΔE -0.56 ± 0.03 eV


COC1=CN(C)P(OC)C1
* C=O.COC1=CN(C)PC1, barrier 2.75 ± 0.03 eV, ΔE 1.57 ± 0.03 eV  (loss of formaldehyde)